Computed reactions and their energies (gas phase, electronic energies; products apart; closed-shell steps only; machine-learned potential, ±0.6 kcal/mol)

CO/[C:1](CF)=[C:2](/Cl)C[SH:3] → CO[C@H:1](CF)[C@:2]1(Cl)C[S:3]1 (rearrangement): broken S3–H4; formed C1–H4, C2–S3; ΔE -0.5 kcal/mol

CO/C(=C(/Cl)[CH2:3]S)[CH2:1][F:2] → COC(/C(Cl)=[CH:3]/S)=[CH2:1].[FH:2] (loss of hydrogen fluoride): broken C1–F2, C3–H4; formed F2–H4; ΔE 1.7 kcal/mol

FC/C([O:2][CH3:1])=[C:3](\Cl)CS → FCC(=[O:2])[C:3](Cl)(CS)[CH3:1] ([1,3] shift of a group): broken C1–O2; formed C1–C3; ΔE -23.0 kcal/mol

CO/C(CF)=[C:1](/[Cl:2])[CH2:3]S → COC(CF)=[C:1]=[CH:3]S.[ClH:2] (loss of hydrogen chloride): broken C1–Cl2, C3–H4; formed Cl2–H4; ΔE 26.7 kcal/mol